Calculated start, saddle point and product (gas phase, no zero-point energy; from a machine-learned potential, ±0.4 kcal/mol)

COC(C)(C)CC#CBr → C=C(C)OC.C=C=CBr

Start (Å)
C -0.713 -0.266 1.907
O -1.245 -0.549 0.628
C -0.494 -0.118 -0.505
C -1.321 -0.606 -1.683
C -0.362 1.396 -0.547
C 0.886 -0.812 -0.566
C 1.929 -0.226 0.274
C 2.789 0.285 0.950
Br 4.046 1.032 1.985
H -1.462 -0.596 2.620
H -0.537 0.801 2.051
H 0.218 -0.803 2.093
H -0.869 -0.303 -2.626
H -1.404 -1.692 -1.660
H -2.322 -0.184 -1.621
H -1.353 1.848 -0.512
H 0.125 1.699 -1.474
H 0.235 1.779 0.276
H 1.232 -0.781 -1.601
H 0.746 -1.862 -0.305

Saddle point (Å), 57.2 kcal/mol above the start
C -1.474 -0.206 1.701
O -1.534 -0.499 0.317
C -0.609 0.115 -0.481
C -0.865 -0.218 -1.922
C -0.021 1.354 -0.138
C 0.995 -1.453 -0.205
C 2.040 -0.704 0.227
C 2.431 0.467 0.511
Br 3.934 1.373 1.066
H -2.129 -0.921 2.188
H -1.828 0.804 1.910
H -0.456 -0.317 2.078
H 0.003 0.042 -2.527
H -1.088 -1.274 -2.047
H -1.720 0.358 -2.278
H -0.413 1.869 0.730
H 0.173 2.005 -0.982
H 1.232 1.130 0.247
H 1.010 -1.831 -1.220
H 0.439 -2.053 0.505

Product (Å), 10.9 kcal/mol from the start
C -0.852 0.137 1.860
O -1.194 -0.205 0.529
C -1.018 0.764 -0.407
C -1.464 0.277 -1.745
C -0.519 1.983 -0.174
C 1.120 -2.353 -0.574
C 1.779 -1.292 -0.190
C 2.431 -0.234 0.194
Br 3.311 -0.164 1.873
H -1.094 -0.729 2.468
H -1.433 0.998 2.195
H 0.213 0.357 1.946
H -1.332 1.051 -2.496
H -0.886 -0.600 -2.038
H -2.514 -0.012 -1.709
H -0.193 2.309 0.799
H -0.429 2.673 -0.997
H 2.511 0.676 -0.379
H 1.615 -3.136 -1.133
H 0.070 -2.458 -0.337

Changing bonds at start, saddle and product (Å; atoms numbered as listed): C3–C6 1.55, 2.26, 3.78; C5–H18 1.09, 1.33, 3.31; C8–H18 3.03, 1.39, 1.08


FC1CN1S → [CH2-]/[N+](S)=C/F (ring opening)

Start (Å)
F -0.413 1.422 -1.557
C 0.057 0.430 -0.766
C -0.873 -0.286 0.127
N 0.091 0.711 0.630
S 1.437 0.203 1.546
H 0.901 -0.071 -1.218
H -1.903 0.035 0.172
H -0.677 -1.331 0.336
H 1.691 -0.979 0.947

Saddle point (Å), 40.5 kcal/mol above the start
F 0.378 1.842 -1.218
C 0.196 0.538 -0.955
C -1.057 -0.586 0.271
N 0.108 0.136 0.311
S 1.185 0.419 1.626
H 0.400 -0.114 -1.785
H -1.972 -0.047 0.098
H -1.070 -1.610 0.621
H 2.141 -0.443 1.246

Product (Å), 32.8 kcal/mol from the start
F 0.968 1.705 -1.052
C 0.404 0.480 -1.001
C -1.106 -0.660 0.456
N 0.021 0.039 0.209
S 1.031 0.352 1.574
H -0.235 0.231 -1.837
H -1.887 -0.595 -0.284
H -1.064 -1.441 1.195
H 2.177 0.027 0.954

Bond lengths, start to saddle to product (Å; atoms in order): C2–C3 1.47, 2.08, 2.39


C[C@]1(O)C[C@H]1CC=O → C[C@]12C[C@H]1C[C@H](O)O2

Start (Å)
C -0.570 -2.050 0.646
C 0.197 -0.837 0.205
O 0.721 -0.920 -1.094
C 1.091 -0.118 1.150
C -0.208 0.529 0.709
C -0.208 1.779 -0.162
C -0.068 1.518 -1.645
O -1.004 1.196 -2.341
H -0.910 -1.936 1.674
H -1.446 -2.200 0.014
H 0.061 -2.935 0.581
H -0.016 -0.984 -1.709
H 1.173 -0.474 2.166
H 1.997 0.285 0.721
H -0.996 0.515 1.449
H 0.581 2.461 0.157
H -1.167 2.283 -0.037
H 0.930 1.661 -2.087

Saddle point (Å), 34.3 kcal/mol above the start
C -0.620 1.495 -1.328
C -0.201 0.710 -0.128
O -1.231 -0.110 0.410
C 0.753 1.223 0.893
C 1.126 0.029 0.033
C 0.949 -1.335 0.661
C -0.546 -1.623 0.733
O -1.127 -2.180 -0.301
H -1.439 2.168 -1.078
H 0.217 2.090 -1.690
H -0.943 0.830 -2.128
H -1.541 -0.934 -0.362
H 0.522 1.033 1.931
H 1.240 2.165 0.687
H 1.887 0.162 -0.721
H 1.387 -2.113 0.040
H 1.399 -1.382 1.655
H -0.946 -1.843 1.727

Product (Å), -10.0 kcal/mol from the start
C -0.613 1.570 -1.185
C -0.126 0.780 -0.014
O -1.111 -0.041 0.596
C 0.921 1.270 0.934
C 1.177 0.054 0.064
C 0.876 -1.299 0.679
C -0.645 -1.373 0.584
O -0.959 -2.013 -0.629
H -1.435 2.222 -0.888
H 0.190 2.189 -1.579
H -0.963 0.903 -1.972
H -1.909 -1.941 -0.751
H 0.751 1.101 1.989
H 1.442 2.182 0.681
H 1.897 0.131 -0.737
H 1.323 -2.117 0.122
H 1.200 -1.361 1.717
H -1.131 -1.874 1.422

Bond lengths, start to saddle to product (Å; atoms in order): O3–H12 0.96, 1.17, 2.46; O3–C7 2.62, 1.69, 1.41; O8–H12 2.47, 1.31, 0.96